Addition, calculated (gas phase, electronic energies; relative to separate molecules; closed-shell steps only)

barrier, reaction energy in kcal/mol
- NN.O/C=C\[SiH3] → NNC([SiH3])CO: 62.7 ± 0.4, -11.0 ± 0.4
- C#N.O/C=C/C(F)F → C=NC(C=O)C(F)F: 44.2 ± 0.6, -5.1 ± 0.6
- BO.O/C=C/CCO → BOC(CO)CCO: 62.0 ± 0.6, -12.7 ± 0.6
- C#C/C=C/O.Cl → C#CC(Cl)CO: 48.9 ± 0.4, -10.6 ± 0.4
- C#N.COC/C=C/O → COCC(C=N)C=O: 24.6 ± 0.6, -15.1 ± 0.6
- CC(=O)C/C=C/O.Cl → CC(=O)CC(Cl)CO: 41.0 ± 0.6, -18.3 ± 0.6
- C=C1NC1(C)Br.C=CPC → CP[C@@H](C)CC1=N[C@@]1(C)Br: 27.6 ± 0.8, -34.0 ± 0.7
- O/C=C/B(O)O.[SiH4] → OB(O)CC(O)[SiH3]: 56.9 ± 2.1, -20.0 ± 0.5
- CC/C=C/O.c1c[nH]cn1 → C/C=C\[C@@H](O)[C@H]1CN=CN1: 48.8 ± 0.7, -3.5 ± 0.7
- C=CC(=C)C.CN(C)/C=C/O → C=CC(C)C/C(O)=C\N(C)C: 91.8 ± 0.8, -19.8 ± 0.8